Partners for C#CCCOC: lowest computed barriers found (gas phase, electronic energies; reactants and products apart; closed-shell steps only)

| partner | products | barrier (kJ/mol) | reaction energy (kJ/mol) |
|---|---|---|---|
| formonitrile oxide | COCCc1ccno1 | 55 ± 3 | -339 ± 3 |
| hydroxyborane | COCC/C=C/BO | 63 ± 2 | -206 ± 2 |
| 1-methoxybutadiene | COCCC1=CC(OC)C=CC1 | 118 ± 2 | -222 ± 2 |
| 2-methoxybutadiene | COCCC1=CCC=C(OC)C1 | 126 ± 2 | -244 ± 2 |
| formic acid | C=C(CCOC)OC=O | 133 ± 2 | -109 ± 2 |
| methyl vinyl ether | COCC=C=CC(C)OC | 164 ± 2 | -99 ± 2 |
| phenol | C=C(CCOC)Oc1ccccc1 | 214 ± 2 | -123 ± 2 |
| trimethylamine | C=CCCOC.C=[N+]([CH2-])C | 258 ± 9 | 64 ± 3 |